Loss of propene, calculated (gas phase, electronic energies; products apart; closed-shell steps only)

(reaction energy, barrier; kcal/mol)
CCCOC(Cl)N=O → C=CC.O=NC(O)Cl: 12.7 ± 0.6, 63.2 ± 0.6
COC(=N)/C=N/C(C)C → C=CC.COC(=N)C=N: 24.2 ± 0.6, 69.2 ± 0.6
C=C(F)C(=O)CCC → C=CC.CC(F)=C=O: 43.0 ± 0.6, 71.5 ± 0.6
C=C(F)C(=O)CCC → C=C(F)C=O.C=CC: 30.4 ± 0.6, 77.4 ± 0.6
C#CC(CCC)SCCCl → C=C=CSCCCl.C=CC: 20.7 ± 0.7, 58.9 ± 0.7
CCCCC[SiH3] → C=CC.CC[SiH3]: 23.2 ± 0.4, 92.6 ± 2.0
CC(C)N1C[C@@H]2OCN[C@H]1O2 → C1N[C@@H]2NC[C@H](O1)O2.C=CC: 23.5 ± 0.8, 72.3 ± 0.8
CNC=C=CC(C)C → C#CCNC.C=CC: 30.5 ± 0.6, 63.4 ± 0.6
CC(C)NCN → C=CC.NCN: 19.6 ± 0.4, 70.4 ± 0.4
CCCC(C=N)CC → C=CC.CC/C=C/N: 25.2 ± 0.6, 56.9 ± 0.6
CC(C)SC(=O)C(=O)F → C=CC.O=C(F)C(O)=S: 29.3 ± 0.6, 51.5 ± 0.6
CBC#CCC(C)C → C=C=CBC.C=CC: 30.5 ± 0.6, 63.6 ± 0.6